Computed reactant, transition state and product (gas phase, no zero-point energy; from a machine-learned potential, ±0.6 kcal/mol)

C=C=C1OC(C)(C)C(C)(C)O1 → C=CC(=O)OC(C)(C)C(=C)C

Start (Å)
C -1.0 0.3 -4.1
C -0.7 0.2 -2.8
C -0.4 0.1 -1.5
O -1.3 -0.1 -0.5
C -0.5 -0.5 0.6
C -1.3 -0.0 1.8
C -0.2 -2.0 0.6
C 0.8 0.4 0.4
C 2.0 -0.2 1.0
C 0.6 1.8 0.7
O 0.9 0.2 -1.1
H -1.0 -0.6 -4.7
H -1.4 1.2 -4.5
H -0.7 -0.2 2.8
H -1.6 1.0 1.8
H -2.2 -0.7 1.9
H 0.3 -2.3 -0.2
H 0.3 -2.3 1.5
H -1.2 -2.5 0.6
H 2.9 0.5 0.7
H 2.2 -1.2 0.7
H 1.9 -0.2 2.1
H -0.3 2.2 0.2
H 0.5 2.0 1.7
H 1.4 2.4 0.2

Saddle point (Å), 44.8 kcal/mol above the start
C -1.2 1.4 -3.4
C -0.7 0.9 -2.3
C -0.3 -0.3 -1.6
O -1.2 -0.6 -0.5
C -0.4 -0.7 0.7
C -1.4 -0.2 1.8
C -0.0 -2.1 0.9
C 0.8 0.3 0.5
C 2.2 -0.2 0.9
C 0.5 1.6 0.2
O 0.8 -0.7 -1.5
H -1.6 0.7 -4.2
H -1.2 2.5 -3.6
H -0.9 -0.3 2.8
H -1.7 0.8 1.6
H -2.2 -0.9 1.8
H 0.6 -2.5 0.1
H 0.5 -2.3 1.9
H -0.9 -2.7 0.9
H 2.9 0.5 0.5
H 2.4 -1.2 0.6
H 2.3 -0.1 2.0
H 0.0 1.6 -1.0
H -0.4 2.0 0.6
H 1.3 2.3 0.2

Product (Å), -25.4 kcal/mol from the start
C -0.9 0.7 -3.9
C -1.3 0.7 -2.6
C -0.5 0.1 -1.5
O -1.1 0.2 -0.3
C -0.3 -0.3 0.8
C -1.2 0.1 2.0
C -0.3 -1.8 0.7
C 1.0 0.4 1.0
C 2.2 -0.4 1.3
C 1.1 1.7 0.8
O 0.6 -0.4 -1.7
H 0.0 0.3 -4.1
H -1.5 1.1 -4.6
H -0.8 -0.2 2.9
H -1.4 1.2 2.0
H -2.2 -0.4 1.9
H 0.4 -2.1 -0.1
H 0.1 -2.2 1.6
H -1.3 -2.2 0.5
H 3.1 0.2 1.4
H 2.4 -1.2 0.5
H 2.0 -1.0 2.2
H -2.3 1.1 -2.3
H 0.2 2.3 0.5
H 2.0 2.2 0.9

Changing bonds at start, saddle and product (Å; atoms numbered as listed): C8–O11 1.45, 2.18, 2.86; C10–H23 1.09, 1.25, 4.60; C2–H23 3.66, 1.65, 1.08


CS/C(=C\O)OC(=C=N)CN → CS[C@]1(CO)O[C@]1(C#N)CN

Start (Å)
C 0.5 -1.0 -2.6
S -1.1 -0.8 -1.9
C -0.8 0.6 -0.8
C -1.6 1.7 -0.8
O -2.6 1.9 -1.7
O 0.3 0.5 0.0
C 0.2 -0.4 1.0
C -0.9 -1.0 1.4
N -2.0 -1.5 1.7
C 1.5 -0.6 1.7
N 1.9 0.7 2.4
H 0.8 -0.2 -3.1
H 0.5 -1.9 -3.2
H 1.2 -1.2 -1.8
H -1.4 2.5 -0.1
H -3.0 2.7 -1.5
H -2.2 -2.4 1.3
H 2.2 -0.9 1.0
H 1.4 -1.3 2.5
H 2.9 0.6 2.8
H 2.0 1.4 1.7

Saddle point (Å), 38.7 kcal/mol above the start
C 0.5 0.3 -2.9
S 0.3 -0.8 -1.5
C -0.3 0.4 -0.3
C -1.5 1.0 -0.5
O -2.3 0.8 -1.6
O 0.5 0.8 0.7
C 0.1 -0.4 1.4
C -1.1 -0.2 2.0
N -2.2 0.3 1.9
C 1.1 -1.4 1.6
N 2.3 -0.8 2.4
H -0.4 0.8 -3.2
H 0.9 -0.3 -3.7
H 1.3 1.1 -2.7
H -1.6 2.0 -0.1
H -3.2 1.0 -1.5
H -2.3 0.4 0.7
H 1.4 -1.9 0.7
H 0.7 -2.2 2.2
H 3.0 -1.5 2.5
H 2.7 -0.1 1.8

Product (Å), -26.3 kcal/mol from the start
C 0.4 0.5 -3.0
S 0.6 -0.7 -1.6
C -0.1 0.2 -0.3
C -1.3 1.1 -0.6
O -2.3 0.3 -1.3
O 0.8 0.9 0.6
C 0.1 -0.3 1.1
C -0.9 0.0 2.1
N -1.8 0.2 2.8
C 1.0 -1.4 1.4
N 1.7 -1.1 2.7
H -0.6 0.6 -3.2
H 0.9 -0.0 -3.8
H 1.0 1.4 -2.8
H -1.0 1.9 -1.2
H -3.2 0.6 -1.1
H -1.7 1.5 0.3
H 1.6 -1.6 0.6
H 0.3 -2.3 1.6
H 2.2 -1.9 3.0
H 2.4 -0.4 2.5

Bond lengths, start to saddle to product (Å; atoms in order): N9–H17 1.02, 1.20, 2.80; C3–C7 2.36, 1.92, 1.48; C4–H17 4.65, 1.54, 1.09